Lowest calculated barriers found (gas phase, no zero-point energy; products apart; closed-shell steps only; from a machine-learned potential, ±0.6 kcal/mol)

product, barrier, reaction energy (kcal/mol)

**CCN(/C=C/N)NC**
C=C.CN/N=C/CN	56.4	14.5  (loss of ethylene)